Computed reactant, transition state and product (electronic energies, gas phase; from a machine-learned potential, ±0.03 eV)

ON1ON(Cl)S[C@@H]2O[C@@H]21 → O/N=C\OC=S.O=NCl

Start (Å)
O 1.94 0.91 0.58
N 0.61 0.57 0.76
O 0.74 -0.89 1.06
N -0.47 -1.53 1.19
Cl -1.49 -0.67 2.35
S -1.24 -1.76 -0.34
C -0.97 -0.18 -1.08
O 0.33 0.10 -1.64
C -0.08 0.80 -0.47
H 2.23 0.44 -0.23
H -1.79 0.16 -1.70
H -0.26 1.86 -0.59

Saddle point (Å), 0.20 eV above the start
O 2.14 0.05 -0.05
N 1.12 0.63 0.60
O 0.55 -0.73 1.64
N -0.52 -1.36 1.35
Cl -2.04 -0.43 1.91
S -0.73 -1.73 -0.39
C -0.86 -0.07 -0.93
O 0.21 0.55 -1.65
C 0.05 0.94 -0.31
H 1.80 -0.27 -0.91
H -1.84 0.26 -1.24
H -0.35 1.93 -0.13

Product (Å), -2.31 eV from the start
O 2.40 0.64 0.11
N 1.33 1.51 0.15
O 0.48 -0.76 2.29
N -0.49 -1.34 2.25
Cl -2.09 -0.21 1.79
S -1.21 -2.05 -2.03
C -1.01 -0.59 -1.40
O 0.17 -0.19 -0.87
C 0.25 1.08 -0.34
H 2.13 -0.14 -0.39
H -1.79 0.16 -1.34
H -0.64 1.68 -0.32

Changing bonds at start, saddle and product (Å; atoms numbered as listed): N2–O3 1.49, 1.81, 3.24; N4–S6 1.73, 1.79, 4.39; C7–C9 1.46, 1.49, 2.34


C=C/N=N\C1CC1 → C/C=N\N=C1CC1 ([1,5] hydrogen shift)

Start (Å)
C -0.79 -2.31 -0.81
C 0.04 -2.18 0.22
N -0.22 -1.34 1.35
N -0.14 -0.10 1.29
C 0.31 0.56 0.10
C -0.40 1.86 -0.17
C 0.99 1.88 0.37
H -0.62 -3.07 -1.56
H -1.67 -1.69 -0.91
H 0.89 -2.83 0.36
H 0.64 -0.04 -0.74
H -1.20 2.11 0.51
H -0.56 2.12 -1.21
H 1.12 2.14 1.41
H 1.80 2.15 -0.29

Saddle point (Å), 1.70 eV above the start
C -0.14 -1.53 -0.95
C -0.23 -2.11 0.34
N -0.02 -1.50 1.51
N 0.49 -0.29 1.51
C 0.41 0.46 0.39
C -0.66 1.38 -0.08
C 0.74 1.89 0.27
H 0.19 -2.19 -1.75
H -0.89 -0.82 -1.27
H -0.22 -3.19 0.43
H 0.64 -0.43 -0.57
H -1.46 1.59 0.61
H -0.93 1.37 -1.13
H 0.88 2.45 1.18
H 1.36 2.20 -0.56

Product (Å), -0.22 eV from the start
C 0.80 -2.11 -1.31
C -0.15 -2.16 -0.15
N -0.28 -1.27 0.76
N 0.62 -0.20 0.66
C 0.06 0.93 0.66
C -1.15 1.73 0.71
C 0.27 2.37 0.66
H 1.04 -3.12 -1.64
H 0.35 -1.58 -2.15
H -0.82 -3.00 -0.05
H 1.71 -1.58 -1.03
H -1.69 1.79 1.65
H -1.76 1.81 -0.18
H 0.63 2.83 1.57
H 0.56 2.85 -0.26

Changing bonds at start, saddle and product (Å; atoms numbered as listed): C5–H11 1.08, 1.33, 3.45; C1–H11 2.69, 1.40, 1.09